Calculated reactions, lowest barriers found (gas phase, electronic energies; reactants and products apart)

**C=CSC(=O)OC(=O)S**
* C=CSC(=O)O.O=C=S, Ea = 143 ± 3 kJ/mol, energy change -65 ± 3 kJ/mol
* C=CSC(=O)OC(O)=S, Ea = 152 ± 3 kJ/mol, energy change +25 ± 3 kJ/mol
* O=C(S)OCC1SC1=O, Ea = 252 ± 3 kJ/mol, energy change +35 ± 3 kJ/mol
**BC=C.CCC#CCN**
* C=CB/C(=C/CC)CN, Ea = -11 ± 3 kJ/mol, energy change -195 ± 3 kJ/mol
* B/C(CN)=C(\C=C)CC, Ea = 43 ± 3 kJ/mol, energy change -156 ± 3 kJ/mol
* [BH2-]=CC[NH2+]CC#CCC, Ea = 59 ± 3 kJ/mol, energy change +53 ± 3 kJ/mol
**COC1C=CC1**
* C=C/C=C/OC, Ea = 111 ± 1 kJ/mol, energy change -62 ± 1 kJ/mol
* C1=CCC1.C=O, Ea = 212 ± 1 kJ/mol, energy change +47 ± 1 kJ/mol
**CO[C@]1(F)C[C@H](S)N1N**
* COC1=CC(S)N1N.F, Ea = 165 ± 3 kJ/mol, energy change +120 ± 3 kJ/mol
* COC1(F)CC=[N+]1[NH-].S, Ea = 187 ± 3 kJ/mol, energy change +158 ± 3 kJ/mol
* COC(C)(F)N(N)C=S, Ea = 301 ± 3 kJ/mol, energy change -69 ± 3 kJ/mol
**BrC1C=CC1**
* C=C/C=C/Br, Ea = 135 ± 2 kJ/mol, energy change -37 ± 2 kJ/mol
* Br[C@H]1[C@@H]2C[C@H]12, Ea = 211 ± 2 kJ/mol, energy change +64 ± 1 kJ/mol
* BrC1[C@H]2C[C@H]12, Ea = 211 ± 1 kJ/mol, energy change +64 ± 1 kJ/mol
* Br.C1=CC=C1, Ea = 266 ± 2 kJ/mol, energy change +240 ± 2 kJ/mol
* BrCC1C=C1, Ea = 308 ± 1 kJ/mol, energy change +101 ± 1 kJ/mol
**CCC(Cl)Br.NC(F)=C=C=O**
* CCC(Br)C(=C=O)C(=N)F.Cl, Ea = 203 ± 3 kJ/mol, energy change -84 ± 3 kJ/mol
* CCC(Cl)(Br)C(O)=C=C(N)F, Ea = 296 ± 3 kJ/mol, energy change 0 ± 3 kJ/mol
**C=CC1C=C(CO)C1**
* C=C/C=C/C(=C)CO, Ea = 122 ± 1 kJ/mol, energy change -61 ± 1 kJ/mol
* C=C/C=C\C(=C)CO, Ea = 160 ± 2 kJ/mol, energy change -44 ± 1 kJ/mol
* C=CC1=CC(=C)C1.O, Ea = 344 ± 1 kJ/mol, energy change +17 ± 1 kJ/mol
**NC1=CC(O)C1**
* C=C(N)/C=C/O, Ea = 113 ± 2 kJ/mol, energy change -38 ± 2 kJ/mol
* C=C(N)/C=C\O, Ea = 169 ± 2 kJ/mol, energy change -53 ± 2 kJ/mol
* C=C(N)CC=O, Ea = 260 ± 2 kJ/mol, energy change -62 ± 2 kJ/mol
* NC1(O)C=CC1, Ea = 271 ± 2 kJ/mol, energy change +12 ± 2 kJ/mol
* N=C1C=CC1.O, Ea = 291 ± 2 kJ/mol, energy change +54 ± 2 kJ/mol
* NC1=CC=C1.O, Ea = 301 ± 2 kJ/mol, energy change +213 ± 2 kJ/mol
* C/C(N)=C\C=O, Ea = 323 ± 2 kJ/mol, energy change -92 ± 2 kJ/mol
* CC(O)C=C=N, Ea = 381 ± 2 kJ/mol, energy change 0 ± 2 kJ/mol